Calculated reaction energies (gas phase, no zero-point energy; relative to separate molecules; ±0.8 kcal/mol)

reaction, reaction energy (kcal/mol)
CC1=C(S)C1C.O/C(F)=C(\O)P>>C[C@@H]1[C@H](C)[C@@]1(S)[C@@](O)(F)C(O)=P  -55.1
CC1=C(S)C1C.O/C(F)=C(\O)P>>C[C@@H]1C(=S)[C@@]1(C)[C@@](O)(P)[C@@H](O)F  -40.3
CC1=C(S)C1C.O/C(F)=C(\O)P>>C/C=C(\S)[C@@H](C)[C@@](O)(P)C(=O)F  -72.6
CC1=C(S)C1C.O/C(F)=C(\O)P>>C[C@@H]1C(=S)[C@]1(C)[C@](O)(P)[C@H](O)F  -37.7
CC1=C(S)C1C.O/C(F)=C(\O)P>>C[C@@H]1[C@H](S)[C@@]1(C)O/C(P)=C(\O)F  -36.2